Calculated reactions, lowest barriers found (electronic energies, gas phase; relative to separate molecules; products apart, ions in contact)

Start: C1=C2C[SiH]2O1.CCC(S)CS

| product | reaction energy (kJ/mol) | barrier (kJ/mol) |
|---|---|---|
| C1=C[O+]=[SiH]C1.CCC(S)C[S-] | -102 ± 9 | 8 ± 9 |

Start: CC/C(SN(N)Br)=C(/C)N

| product | reaction energy (kJ/mol) | barrier (kJ/mol) |
|---|---|---|
| Br.CC/C(SN=N)=C(/C)N | -20 ± 3 | 38 ± 3 |
| CCC(=S)C(C)N.N=NBr | 24 ± 3 | 144 ± 3 |
| CCC(=S)C(C)(N)N(N)Br | -17 ± 3 | 151 ± 3 |